Easiest reactions found, calculated (gas phase, electronic energies; reactants and products apart; closed-shell steps only)

Start: N#CC(O)(CF)Cc1ccc(N)cc1
→ N#C/C(=C\F)Cc1ccc(N)cc1.O: ΔE = 50 ± 4 kJ/mol; barrier 332 ± 4 kJ/mol  (loss of water)
→ N#CC(O)(CF)CC1=CCC(=N)C=C1: ΔE = 120 ± 4 kJ/mol; barrier 346 ± 4 kJ/mol  ([1,3] hydrogen shift)
→ Nc1ccc(/C=C(\O)CF)cc1.[C-]#[NH+]: ΔE = 156 ± 4 kJ/mol; barrier 389 ± 9 kJ/mol
→ Cc1ccc(N)cc1.N#CC(=O)CF: ΔE = 96 ± 4 kJ/mol; barrier 391 ± 4 kJ/mol
Start: C/C=N/C(=S)/C(=C/C)CC
→ C=CNC(=S)/C(=C/C)CC: ΔE = -14 ± 3 kJ/mol; barrier 287 ± 3 kJ/mol  ([1,3] hydrogen shift)
→ CC[C@@H]1C(=S)N=C(C)[C@H]1C: ΔE = -78 ± 3 kJ/mol; barrier 375 ± 3 kJ/mol
Start: Br.C=CC(=O)Cc1ccccc1
→ O/C(=C\CBr)Cc1ccccc1: ΔE = -52 ± 4 kJ/mol; barrier 24 ± 4 kJ/mol  (addition)
→ C=CC(O)(Br)Cc1ccccc1: ΔE = -37 ± 4 kJ/mol; barrier 77 ± 4 kJ/mol  (addition)
→ CC(Br)C(=O)Cc1ccccc1: ΔE = -91 ± 4 kJ/mol; barrier 147 ± 4 kJ/mol  (addition)
→ C=CC(=O)CC1(Br)C=CC=CC1: ΔE = 57 ± 4 kJ/mol; barrier 172 ± 4 kJ/mol  (addition)
→ C=C.O=C(Br)Cc1ccccc1: ΔE = 6 ± 4 kJ/mol; barrier 192 ± 4 kJ/mol
→ C=CC(=O)Br.Cc1ccccc1: ΔE = -5 ± 4 kJ/mol; barrier 215 ± 4 kJ/mol
Start: CC(C)=CC(Br)CO
→ Br.C=C(C)/C=C\CO: ΔE = 104 ± 2 kJ/mol; barrier 171 ± 2 kJ/mol  (loss of hydrogen bromide)
→ C=O.CC(C)/C=C/Br: ΔE = 108 ± 2 kJ/mol; barrier 223 ± 2 kJ/mol  (loss of formaldehyde)
→ C=O.CC(C)/C=C\Br: ΔE = 106 ± 2 kJ/mol; barrier 243 ± 2 kJ/mol  (loss of formaldehyde)
→ CC1(C)CC(Br)CO1: ΔE = -38 ± 2 kJ/mol; barrier 307 ± 2 kJ/mol
→ C=C(Br)C=C(C)C.O: ΔE = 56 ± 2 kJ/mol; barrier 309 ± 2 kJ/mol  (loss of water)
Start: COC(O)(C#N)CCCO
→ CO.N#CC(=O)CCCO: ΔE = 62 ± 3 kJ/mol; barrier 196 ± 3 kJ/mol  (loss of methanol)
→ C=O.N=C=C(O)CCCO: ΔE = 191 ± 3 kJ/mol; barrier 282 ± 3 kJ/mol  (loss of formaldehyde)
→ CO/C(C#N)=C/CCO.O: ΔE = 69 ± 3 kJ/mol; barrier 296 ± 3 kJ/mol  (loss of water)
→ C=CCC(O)(C#N)OC.O: ΔE = 53 ± 3 kJ/mol; barrier 309 ± 3 kJ/mol  (loss of water)
→ C=CCO.COC(O)=C=N: ΔE = 271 ± 3 kJ/mol; barrier 341 ± 3 kJ/mol
→ CCCO.COC(=O)C#N: ΔE = 27 ± 3 kJ/mol; barrier 383 ± 3 kJ/mol
→ C=O.CCC(O)(C#N)OC: ΔE = 84 ± 3 kJ/mol; barrier 413 ± 3 kJ/mol  (loss of formaldehyde)
Start: C=C=C(N)NO.CC(=O)SN
→ C=C(C(=N)NO)C(C)(O)SN: ΔE = -138 ± 3 kJ/mol; barrier 37 ± 3 kJ/mol  (addition)
→ C=C=C(NO)NC(C)=O.NS: ΔE = 0 ± 3 kJ/mol; barrier 168 ± 3 kJ/mol
Start: CC(F)(CP)CS
→ C/C(=C/S)CP.F: ΔE = 57 ± 2 kJ/mol; barrier 239 ± 2 kJ/mol  (loss of hydrogen fluoride)
→ C/C(=C\S)CP.F: ΔE = 60 ± 2 kJ/mol; barrier 242 ± 2 kJ/mol  (loss of hydrogen fluoride)
→ C/C(=C\P)CS.F: ΔE = 67 ± 2 kJ/mol; barrier 247 ± 2 kJ/mol  (loss of hydrogen fluoride)
→ C=C(CP)CS.F: ΔE = 70 ± 2 kJ/mol; barrier 247 ± 2 kJ/mol  (loss of hydrogen fluoride)
→ C/C(=C/P)CS.F: ΔE = 63 ± 2 kJ/mol; barrier 252 ± 2 kJ/mol  (loss of hydrogen fluoride)
→ C=C(C)CS.FP: ΔE = 38 ± 2 kJ/mol; barrier 257 ± 2 kJ/mol
→ C=S.CC(F)CP: ΔE = 121 ± 2 kJ/mol; barrier 363 ± 2 kJ/mol
→ CC(F)(S)CCP: ΔE = 2 ± 2 kJ/mol; barrier 388 ± 2 kJ/mol
→ CCC(F)(S)CP: ΔE = 5 ± 2 kJ/mol; barrier 404 ± 2 kJ/mol
Start: CC(O)(C#N)c1ccc(F)cc1
→ CC(=O)c1ccc(F)cc1.[C-]#[NH+]: ΔE = 106 ± 4 kJ/mol; barrier 346 ± 4 kJ/mol
Start: C=CC(=O)CCOC.N
→ C=CC(N)(O)CCOC: ΔE = -16 ± 3 kJ/mol; barrier 163 ± 3 kJ/mol  (addition)
→ COCCC(=O)CCN: ΔE = -61 ± 3 kJ/mol; barrier 191 ± 3 kJ/mol  (addition)
→ COCC/C(O)=C\CN: ΔE = -2 ± 3 kJ/mol; barrier 234 ± 3 kJ/mol  (addition)
→ C=C.COCCC(N)=O: ΔE = -35 ± 3 kJ/mol; barrier 301 ± 3 kJ/mol
Start: CCC(O)=C=NC
→ CCC([O-])=C=[NH+]C: ΔE = 22 ± 2 kJ/mol; barrier 148 ± 2 kJ/mol  ([1,4] hydrogen shift)
→ CCC(=O)/C=N/C: ΔE = -113 ± 2 kJ/mol; barrier 179 ± 2 kJ/mol  ([1,3] hydrogen shift)
→ C[NH+]1[C-]=C(O)CC1: ΔE = 113 ± 2 kJ/mol; barrier 242 ± 9 kJ/mol
Start: CCCC(O)(C#N)CC(=O)O
→ C=C(O)O.CCCC(=O)C#N: ΔE = 182 ± 3 kJ/mol; barrier 200 ± 3 kJ/mol
→ CCCC1(C#N)CC(O)(O)O1: ΔE = 97 ± 3 kJ/mol; barrier 236 ± 3 kJ/mol
→ CCCC(=O)CC(=O)O.[C-]#[NH+]: ΔE = 135 ± 3 kJ/mol; barrier 270 ± 3 kJ/mol
→ CCCC1(O)CC(=O)OC1=N: ΔE = 7 ± 3 kJ/mol; barrier 271 ± 3 kJ/mol
→ CCC/C(C#N)=C/C(=O)O.O: ΔE = 61 ± 3 kJ/mol; barrier 287 ± 3 kJ/mol  (loss of water)
→ CCCC(O)(C#N)C=C(O)O: ΔE = 107 ± 3 kJ/mol; barrier 321 ± 3 kJ/mol  ([1,3] hydrogen shift)
Start: CC(=O)/C=C/C(F)(F)F.Oc1ccccc1
→ CC(=O)[C@@H](CC(F)(F)F)[C@@H]1C=CC=CC1=O: ΔE = -36 ± 5 kJ/mol; barrier 142 ± 5 kJ/mol  (addition)
→ CC(=O)C(CC(F)(F)F)Oc1ccccc1: ΔE = -69 ± 5 kJ/mol; barrier 212 ± 5 kJ/mol  (addition)